Easiest reactions found, calculated (gas phase, electronic energies; products apart)

Start: CC(Br)O/C=C\F

| product | barrier (kcal/mol) | reaction energy (kcal/mol) |
|---|---|---|
| Br.C=CO/C=C\F | 42.3 ± 0.5 | +23.8 ± 0.5 |
| C=CBr.O=CCF | 55.0 ± 0.5 | +12.8 ± 0.5 |
| CC=O.F/C=C\Br | 65.4 ± 0.5 | +9.5 ± 0.5 |
| C=CBr.O/C=C\F | 72.3 ± 0.5 | +18.8 ± 0.5 |

Start: Nc1ccc(NC(=S)Nc2ccccc2)cc1

| product | barrier (kcal/mol) | reaction energy (kcal/mol) |
|---|---|---|
| Nc1ccc([NH2+]/C([S-])=N/c2ccccc2)cc1 | 43.7 ± 1.2 | +25.3 ± 1.2 |

Start: CC#CNC(=S)Nc1ccc(F)cc1

| product | barrier (kcal/mol) | reaction energy (kcal/mol) |
|---|---|---|
| CC=C=N.Fc1ccc(N=C=S)cc1 | 47.1 ± 1.0 | +8.8 ± 1.0 |
| CC#CN.Fc1ccc(N=C=S)cc1 | 79.8 ± 1.0 | +19.5 ± 1.0 |

Start: C=NC(Cl)(C(N)=O)/C(C)=C/N

| product | barrier (kcal/mol) | reaction energy (kcal/mol) |
|---|---|---|
| C=N/C(C(N)=O)=C(/C)C(N)Cl | 22.7 ± 0.8 | -2.0 ± 0.8 |
| C=NC(Cl)(C(=N)O)/C(C)=C/N | 47.8 ± 0.8 | +13.7 ± 0.8 |
| C/N=C(Cl)/C(C)=C/N.N=C=O | 58.3 ± 0.8 | +6.0 ± 0.8 |
| C=N[C@@]1(Cl)C(=C)[C@H](N)[C@]1(N)O | 65.7 ± 0.8 | +28.4 ± 0.8 |